Substituent effects on [R]C1=CCC1 with methanethiol (addition), calculated (electronic energies, gas phase; relative to separate molecules; lowest routes found)

R = chloromethyl: CS.ClCC1=CCC1 → CS[C@H]1CC[C@@H]1CCl

| R | barrier (kcal/mol) | reaction energy (kcal/mol) |
|---|---|---|
| dimethylamino | 54.7 ± 0.7 | -22.3 ± 0.7 |
| fluoro | 49.6 ± 0.5 | -28.4 ± 0.5 |
| trifluoromethoxy | 50.1 ± 0.8 | -27.5 ± 0.8 |
| H | 43.5 ± 0.5 | -28.3 ± 0.4 |
| methylthio | 48.0 ± 0.6 | -24.5 ± 0.6 |
| formyl | 44.7 ± 0.6 | -24.9 ± 0.6 |
| ethyl | 45.2 ± 0.6 | -26.8 ± 0.6 |
| silyl | 46.5 ± 0.5 | -25.5 ± 0.5 |
| carbamoyl | 41.6 ± 0.6 | -28.8 ± 0.6 |
| methoxy | 51.6 ± 0.6 | -23.1 ± 0.6 |
| cyclobutyl | 44.4 ± 0.7 | -26.4 ± 0.7 |
| chloromethyl | 45.1 ± 0.6 | -28.0 ± 0.6 |
| acetamido | 53.7 ± 0.7 | -24.6 ± 0.7 |
| 4-pyridyl | 46.4 ± 0.9 | -24.2 ± 0.8 |
| phenyl | 47.0 ± 0.9 | -23.7 ± 0.8 |